Computed barriers and reaction energies (gas phase, no zero-point energy; products apart; closed-shell steps only)

C[CH2:1]/C(F)=C1\[CH2:2][CH:3]1C → C/[CH:1]=C(F)/C([CH3:2])=[CH:3]\C (rearrangement): broken C1–H4, C2–C3; formed C2–H4; activation energy 58.0 ± 2.1 kcal/mol; energy change -19.1 ± 0.6 kcal/mol

C[CH2:1]/C(F)=C1\[CH2:2][CH:3]1C → C/[CH:1]=C(F)\C([CH3:2])=[CH:3]/C (rearrangement): broken C1–H4, C2–C3; formed C2–H4; activation energy 59.2 ± 2.1 kcal/mol; energy change -18.8 ± 0.6 kcal/mol

CC1C/C1=[C:2](\[CH2:1]C)[F:3] → CC1CC1=[C:2]=[CH:1]C.[FH:3] (loss of hydrogen fluoride): broken C1–H4, C2–F3; formed F3–H4; activation energy 69.5 ± 0.6 kcal/mol; energy change 24.8 ± 0.6 kcal/mol

---

CSSC1=[CH:1]CS[N:2]1[OH:3] → CSSC1=[N:2]SC[CH:1]1[OH:3] ([1,3] shift of a group): broken N2–O3; formed C1–O3; activation energy 35.2 ± 2.1 kcal/mol; energy change -43.8 ± 0.6 kcal/mol

CSSC1=C[CH2:1]S[N:2]1[OH:3] → CSSc1c[cH:1]s[n:2]1.[OH2:3] (loss of water): broken C1–H4, N2–O3; formed O3–H4; activation energy 36.7 ± 2.1 kcal/mol; energy change -51.3 ± 0.6 kcal/mol

ON1SC[CH:4]=C1[S:3][S:2][CH3:1] → ON1SC[CH2:4]C1=[S:3].[CH2:1]=[S:2] (fragmentation): broken C1–H5, S2–S3; formed C4–H5; activation energy 42.7 ± 0.6 kcal/mol; energy change 18.2 ± 0.6 kcal/mol

CSSC1=CC[S:1][N:2]1[OH:3] → CSS/C(=C/C[SH:1])[N:2]=[O:3] (rearrangement): broken S1–N2, O3–H4; formed S1–H4; activation energy 56.3 ± 0.6 kcal/mol; energy change 10.5 ± 0.7 kcal/mol